Calculated reaction path (electronic energies, gas phase; ±0.02 eV)

CC(=C=S)C([SiH3])N=N → CC1=C([S-])[NH+]=NC1[SiH3] (ring closure (ring of 5))

16
reactant, positions in Å
C -1.58 -1.33 -0.21
C -0.17 -0.84 0.02
C 0.60 -1.51 0.84
S 1.33 -2.43 1.87
C 0.19 0.44 -0.69
Si -0.23 1.92 0.43
N 1.57 0.64 -1.12
N 2.38 -0.09 -0.53
H -1.72 -1.58 -1.26
H -2.31 -0.56 0.05
H -1.79 -2.22 0.39
H -0.42 0.54 -1.59
H -0.08 3.19 -0.30
H -1.62 1.76 0.87
H 0.69 1.87 1.58
H 3.31 0.16 -0.88

16
transition state, 0.07 eV above the reactant
C -1.53 -1.33 -0.02
C -0.13 -0.79 0.04
C 0.80 -1.45 0.73
S 1.38 -2.57 1.70
C 0.18 0.45 -0.72
Si -0.50 2.00 0.16
N 1.61 0.70 -0.82
N 2.21 -0.06 -0.05
H -1.80 -1.61 -1.04
H -2.26 -0.60 0.33
H -1.62 -2.22 0.61
H -0.23 0.45 -1.73
H -0.26 3.20 -0.66
H -1.95 1.82 0.34
H 0.18 2.10 1.46
H 3.22 0.12 -0.08

16
product, -1.00 eV relative to the reactant
C -1.50 -1.37 0.01
C -0.18 -0.71 -0.15
C 1.00 -1.05 0.53
S 1.37 -2.21 1.69
C 0.15 0.43 -0.98
Si -0.40 1.92 0.17
N 1.51 0.72 -0.87
N 1.92 -0.14 0.02
H -1.87 -1.76 -0.94
H -2.25 -0.69 0.40
H -1.39 -2.20 0.70
H -0.31 0.65 -1.94
H -0.13 3.18 -0.55
H -1.85 1.77 0.36
H 0.35 1.78 1.42
H 2.87 -0.09 0.37

Changing bonds at start, saddle and product (Å; atoms numbered as listed): C3–N8 2.66, 2.13, 1.39